Retro-[4+2] cycloaddition, calculated (electronic energies, gas phase; products apart; closed-shell steps only)

barrier, reaction energy in kcal/mol
CC1=C=CCOC1F → C#C/C(C)=C/F.C=O: 33.9 ± 0.6, 9.0 ± 0.6
CC1=C(N)OC(=S)PC1 → C=C(C)C(N)=O.P=C=S: 37.9 ± 2.1, 12.7 ± 0.6
CCC1=C=C(CN)SCC1 → C=C(C#CCN)CC.C=S: 39.3 ± 0.7, 27.4 ± 0.7
N#CC(=O)C1=N[C@@H]2N=C[C@H]12 → C#N.N#CC(=O)C1=CC=N1: 42.7 ± 0.8, 27.6 ± 0.7
COC1=C(F)CCOC1 → C=C(F)C(=C)OC.C=O: 55.2 ± 0.7, 24.3 ± 0.6
C/C=C1/CC=C/C(=N/C)O1 → C=CC=C=NC.CC=C=O: 57.7 ± 0.7, 47.0 ± 0.7